[R]CC(=O)O with acetate (hydrogen transfer between molecules): computed barriers for 12 substituents R (electronic energies, gas phase; relative to the pair in contact; products in contact; lowest routes found)

R = chloro: CC(=O)[O-].O=C(O)CCl → CC(=O)O.[O-]/C(O)=C\Cl

R,barrier / kcal/mol,reaction energy / kcal/mol
methylsulfonyl,10.0 ± 0.8,+4.4 ± 0.8
dihydroxyboryl,12.3 ± 0.8,+11.0 ± 0.8
4-pyridyl,6.7 ± 1.0,+1.5 ± 1.0
chloro,10.1 ± 0.6,+8.0 ± 0.6
H,11.8 ± 0.3,+10.8 ± 0.3
acetoxy,8.9 ± 0.5,+7.1 ± 0.5
methylthio,9.3 ± 0.7,+5.0 ± 0.7
trifluoromethyl,4.7 ± 0.8,-0.9 ± 0.8
ethynyl,6.1 ± 0.4,+3.6 ± 0.4
oxiranyl,13.1 ± 0.4,+11.8 ± 0.4
cyano,3.4 ± 0.7,-0.5 ± 0.7
isopropenyl,11.9 ± 0.4,+2.7 ± 0.4